Computed reactions, easiest found (electronic energies, gas phase; products apart; ±0.7 kcal/mol)

C/C(F)=C(/[O-])Br
→ C/C(Br)=C(/[O-])F: barrier 33.5 kcal/mol   ΔE -4.1 kcal/mol

* * *

OCC(O)S/C(Br)=C(\F)Cl
→ FC(Cl)C(=S)Br.O=CCO: barrier 39.3 kcal/mol   ΔE +9.0 kcal/mol
→ FC(Cl)C(=S)Br.O/C=C\O: barrier 47.1 kcal/mol   ΔE +16.0 kcal/mol
→ O[C@@H]1CO[C@](F)(Cl)[C@@H](Br)S1: barrier 59.5 kcal/mol   ΔE -20.3 kcal/mol
→ OC[C@@H]1O[C@](F)(Cl)[C@@H](Br)S1: barrier 65.4 kcal/mol   ΔE -19.0 kcal/mol
→ O[C@@H]1CO[C@@](Br)([C@@H](F)Cl)S1: barrier 66.0 kcal/mol   ΔE -16.0 kcal/mol